Isomers, calculated energies in eV (gas phase, no zero-point energy; best shapes found; ±0.02 eV)

| isomer | energy |
|---|---|
| CC(=O)N(C#[NH+])CF | 0.00 |
| CC1=[N+](CF)C(=N)O1 | 0.36 |
| C=C(O)N(C#[NH+])CF | 0.66 |